Calculated reactions, lowest barriers found (gas phase, no zero-point energy; products apart)

From C[C@H](F)OC[C@@H](C)OC(=O)S
→ C[C@@H](O)CO[C@H](C)F.O=C=S: barrier 38 ± 1 kcal/mol, ΔE = -2 ± 1 kcal/mol
→ C/C=C/OC(C)F.O=C(O)S: barrier 51 ± 1 kcal/mol, ΔE = +16 ± 1 kcal/mol
→ C=CCOC(C)F.O=C(O)S: barrier 51 ± 1 kcal/mol, ΔE = +19 ± 1 kcal/mol
→ C/C=C\OC(C)F.O=C(O)S: barrier 51 ± 1 kcal/mol, ΔE = +15 ± 1 kcal/mol
→ CC(CF)OC(=O)S.CC=O: barrier 82 ± 1 kcal/mol, ΔE = +15 ± 1 kcal/mol
→ C[C@@H](O)CO[C@@H](F)CC(=O)S: barrier 94 ± 1 kcal/mol, ΔE = +7 ± 1 kcal/mol


From CC(C)CC(=[NH2+])O[BH2-]O
→ BO.CC(C)CC(=N)O: barrier 54 ± 1 kcal/mol, ΔE = +24 ± 1 kcal/mol
→ BO.C=C(N)O.C=CC: barrier 78 ± 1 kcal/mol, ΔE = +61 ± 1 kcal/mol
→ BO.CC(C)C.N=C=O: barrier 98 ± 1 kcal/mol, ΔE = +29 ± 1 kcal/mol


From CC1=C(CCBr)C(=O)NC1
→ CC1C=[NH+]C([O-])=C1CCBr: barrier 50 ± 1 kcal/mol, ΔE = +40 ± 1 kcal/mol
→ CC1=C(CCBr)C(O)=NC1: barrier 54 ± 1 kcal/mol, ΔE = +12 ± 1 kcal/mol
→ CC1=C[NH2+]C([O-])=C1CCBr: barrier 74 ± 1 kcal/mol, ΔE = +39 ± 1 kcal/mol
→ C=C1CNC(=O)C1=C.CBr: barrier 82 ± 2 kcal/mol, ΔE = +32 ± 1 kcal/mol
→ C/C(=C\CCBr)CN=C=O: barrier 89 ± 1 kcal/mol, ΔE = +22 ± 1 kcal/mol
→ Cc1c[nH]c(O)c1CCBr: barrier 107 ± 1 kcal/mol, ΔE = +12 ± 1 kcal/mol